Loss of methanethiol: 4 computed examples (electronic energies, gas phase; closed-shell steps only)

barrier in kJ/mol
- CCCC(F)(PC)SC → CCC/C(F)=P\C.CS: 246 ± 3
- CCCC(F)(PC)SC → CCC/C(F)=P/C.CS: 262 ± 3
- CCCC(F)(PC)SC → CC/C=C(\F)PC.CS: 291 ± 9
- CSCC(C)CF → C=C(C)CF.CS: 321 ± 2